Loss of acetaldehyde: 11 computed examples (gas phase, electronic energies; products apart; closed-shell steps only)

(barrier, reaction energy; kJ/mol)
- CC(O)OC(=C=O)CO → CC=O.O=CC(=O)CO: 177 ± 2, -11 ± 2
- CCO[C@H](NO)O[C@H](C)O → CC=O.CCOC(O)NO: 199 ± 3, +47 ± 3
- CCO[C@H](C(=S)Cl)[C@@H](C)N → CC(N)/C=C(/S)Cl.CC=O: 209 ± 3, +52 ± 3
- CCO[C@H](C(=S)Cl)[C@@H](C)N → CC(N)/C=C(\S)Cl.CC=O: 210 ± 3, +49 ± 3
- CC(O)/C(C#CN)=N/S → CC=O.NC=C=C=NS: 210 ± 3, +93 ± 3
- CO[C@H](N)S[C@@H](C)O → CC=O.COC(N)S: 211 ± 2, +65 ± 2
- CC(O)OC(=C=O)CO → CC=O.O=C=C(O)CO: 213 ± 2, +68 ± 2
- C/C=C(\C#CN)OCC → CC=C=C=CN.CC=O: 215 ± 3, +49 ± 3
- CCOC(=S)C#CC(=S)OC → CC=O.COC(=S)C=C=C=S: 235 ± 3, +59 ± 4
- C=CO/C(CC)=C(/Cl)CC → CC=C=C(Cl)CC.CC=O: 259 ± 3, +83 ± 3
- C/C=C(/CCl)C(=O)C(C)=O → C=CC(=C=O)CCl.CC=O: 293 ± 3, +124 ± 3